Loss of fluoromethane: 6 computed examples (gas phase, electronic energies; closed-shell steps only)

(barrier; kcal/mol)
COC(F)CNS>>CF.O=CCNS  81.0 ± 0.5
CSC(F)SCN>>CF.NCSC=S  82.7 ± 0.5
CC[C@@H](Cl)[C@](C)(S)CF>>CCC(Cl)C(C)=S.CF  85.3 ± 0.6
CC/C(F)=N/C>>CCC#N.CF  88.4 ± 0.4
CN(C)OCCC(=N)CF>>CF.CN(C)OCCC#N  92.6 ± 0.7
FCC1CNCOC1>>C1=CNCOC1.CF  100.7 ± 2.1